Calculated reaction energies (gas phase, no zero-point energy; reactants and products apart; closed-shell steps only; machine-learned potential, ±3 kJ/mol)

reaction, reaction energy (kJ/mol)
C#COCC1(N)CCC1 -> NC1(CC=C=O)CCC1 | -166
C#COCC1(N)CCC1 -> C#CO[CH-]C1([NH3+])CCC1 | +273
C#COCC1(N)CCC1 -> C#COCC(=N)CCC | -33
N/C=C1\CC=NO1 -> N/C=C1\C[C]NO1 | +147
CCNC(F)Cl.N/N=C\Cl -> CCN(/C=N\N)C(F)Cl.Cl | -1
CCNC(F)Cl.N/N=C\Cl -> C/C=N\C(F)Cl.C=NN.Cl | +98